Calculated reactions (electronic energies, gas phase; reactants and products apart; machine-learned potential)

C[P:4](C)(C)=[CH2:3].O=C(C[N+](=[O:1])[O-:2])OO>>C[P:4]1(C)(C)[O:2]N(CC(=O)OO)[O:1][CH2:3]1
formed O1–C3, O2–P4
Ea = 49 ± 4 kJ/mol, ΔE = -111 ± 4 kJ/mol


C=CCNC1=C[CH:1](OC)[O:2]1>>C=CCNC(/C=[CH:1]/OC)=[O:2]
broken C1–O2
Ea = 43 ± 3 kJ/mol, ΔE = -155 ± 3 kJ/mol

COC1OC([NH:3][CH2:2]C=[CH2:1])=[CH:4]1>>CO[C@H]1OC(=[NH:3])[C@@H:4]1[CH2:1]C=[CH2:2]
broken C2–N3; formed C1–C4
Ea = 165 ± 3 kJ/mol, ΔE = -97 ± 3 kJ/mol

C=CCN[C:1]1=[CH:2][CH:3](OC)[O:4]1>>C=CCN[C:1]#[CH:2].CO[CH:3]=[O:4]
broken C1–O4, C2–C3
Ea = 213 ± 3 kJ/mol, ΔE = 46 ± 3 kJ/mol

C=CCN[C:1]1=C[CH:2]([O:3][CH3:4])O1>>C=CCN[CH:1]1C=[CH:2]O1.[O:3]=[CH2:4]
broken C2–O3, C4–H5; formed C1–H5
Ea = 264 ± 3 kJ/mol, ΔE = 85 ± 3 kJ/mol


C[NH:1]C=C=C=[C:2](C)F>>C/[N:1]=C/C#C[CH:2](C)F
broken N1–H3; formed C2–H3
Ea = 211 ± 2 kJ/mol, ΔE = -36 ± 2 kJ/mol

CC(F)=C=[C:2]=C[NH:1]C>>CC(F)=C=[CH:2]/C=[N:1]/C
broken N1–H3; formed C2–H3
Ea = 219 ± 3 kJ/mol, ΔE = -48 ± 2 kJ/mol

CNC=C=C=[C:1]([CH3:2])[F:3]>>CNC=C=C=[C:1]=[CH2:2].[FH:3]
broken C1–F3, C2–H4; formed F3–H4
Ea = 297 ± 2 kJ/mol, ΔE = 98 ± 3 kJ/mol

CN[CH:1]=C=C=[C:2](C)[F:3]>>CN[C:1]#CC#[C:2]C.[FH:3]
broken C1–H4, C2–F3; formed F3–H4
Ea = 310 ± 2 kJ/mol, ΔE = 67 ± 2 kJ/mol


C1=C[CH2:1][S:2]C=C1>>C(/C=C\C=[S:2])=[CH2:1]
broken C1–S2
Ea = 127 ± 2 kJ/mol, ΔE = 67 ± 2 kJ/mol

C1=C[CH:2]=CS[CH2:1]1>>C1=C[CH2:2]C=[S+][CH-:1]1
broken C1–H3; formed C2–H3
Ea = 220 ± 2 kJ/mol, ΔE = 114 ± 2 kJ/mol

C1=[CH:1][CH2:2]S[CH:3]=C1>>C1=C[C@@H:3]2S[C@@H:2]2[CH2:1]1
broken C2–H4; formed C1–H4, C2–C3
Ea = 282 ± 2 kJ/mol, ΔE = 13 ± 2 kJ/mol


C=[C:1]=C(CNC)[S:2][CH2:3]C#[N:4]>>C=[C:1](C(CNC)=[S:2])[N:4]=C=[CH2:3]
broken S2–C3; formed C1–N4
Ea = 153 ± 3 kJ/mol, ΔE = 48 ± 3 kJ/mol

C=[C:1]=C(SCC#N)[CH2:2][NH:3][CH3:4]>>C=[CH:1]C(SCC#N)=[CH2:2].[NH:3]=[CH2:4]
broken C2–N3, C4–H5; formed C1–H5
Ea = 211 ± 3 kJ/mol, ΔE = 15 ± 3 kJ/mol


C=C/C(C=[S:1])=[CH:2]/[BH:3]N>>C=CC1=C[S:1][B:3](N)[CH2:2]1
broken B3–H4; formed S1–B3, C2–H4
Ea = 25 ± 2 kJ/mol, ΔE = -179 ± 2 kJ/mol